Calculated reactions, lowest barriers found (electronic energies, gas phase; reactants and products apart; closed-shell steps only)

Reactant: C=C/C(=C/C)OC([SiH3])=S
Product: CC=C=CCSC(=O)[SiH3]
Barrier: 44.7 ± 0.6 kcal/mol
Reaction energy: +3.7 ± 0.6 kcal/mol

Reactant: C=C/C(=C/C)OC([SiH3])=S
Product: C/C=C1\OC(=S)[SiH2]C1C
Barrier: 55.6 ± 0.6 kcal/mol
Reaction energy: -20.9 ± 0.6 kcal/mol

Reactant: C=C/C(=C/C)OC([SiH3])=S
Product: C=CC(=O)CC.[SiH2]=C=S
Barrier: 60.1 ± 2.1 kcal/mol
Reaction energy: +32.8 ± 0.6 kcal/mol

Reactant: C=C/C(=C/C)OC([SiH3])=S
Product: C/C=C1/CCSC(=[SiH2])O1
Barrier: 62.1 ± 0.7 kcal/mol
Reaction energy: +13.3 ± 0.7 kcal/mol


Reactant: C#CBC=C.COC(C)N1NO1
Product: C#C[BH-](C=C)O[N+](=N)C(C)OC
Barrier: 22.1 ± 2.2 kcal/mol
Reaction energy: -63.1 ± 0.8 kcal/mol


Reactant: CCC(=N)C(=N)O
Product: CCC(=N)C(N)=O
Barrier: 35.8 ± 0.5 kcal/mol
Reaction energy: -13.6 ± 0.5 kcal/mol

Reactant: CCC(=N)C(=N)O
Product: CCC1(N)N=C1O
Barrier: 45.5 ± 0.5 kcal/mol
Reaction energy: +31.3 ± 0.5 kcal/mol

Reactant: CCC(=N)C(=N)O
Product: CCC(=N)C#N.O
Barrier: 66.0 ± 0.5 kcal/mol
Reaction energy: +12.4 ± 0.5 kcal/mol

Reactant: CCC(=N)C(=N)O
Product: C=C.N=C=C(N)O
Barrier: 79.5 ± 0.5 kcal/mol
Reaction energy: +61.9 ± 0.5 kcal/mol

Reactant: CCC(=N)C(=N)O
Product: CCC=N.N=C=O
Barrier: 88.3 ± 0.5 kcal/mol
Reaction energy: +7.5 ± 0.5 kcal/mol

Reactant: CCC(=N)C(=N)O
Product: C/C=C(/N)C(=N)O
Barrier: 88.7 ± 0.5 kcal/mol
Reaction energy: +4.1 ± 0.5 kcal/mol


Reactant: CC(C)(CN)CCOCN
Product: C=N.CC(C)(CN)CCO
Barrier: 60.2 ± 0.7 kcal/mol
Reaction energy: +19.4 ± 0.7 kcal/mol

Reactant: CC(C)(CN)CCOCN
Product: CC1(C)CCNC1.NCO
Barrier: 76.5 ± 0.7 kcal/mol
Reaction energy: +4.3 ± 0.7 kcal/mol

Reactant: CC(C)(CN)CCOCN
Product: CCC(C)(C)CN.NC=O
Barrier: 90.6 ± 2.1 kcal/mol
Reaction energy: -11.8 ± 0.7 kcal/mol

Reactant: CC(C)(CN)CCOCN
Product: C=N.CC(C)CCOCN
Barrier: 105.9 ± 0.7 kcal/mol
Reaction energy: +22.2 ± 0.7 kcal/mol


Reactant: C=C=NC(F)F.CCN1CCO1
Product: CCN1CCO/C(=N\C(F)F)C1
Barrier: 27.1 ± 0.8 kcal/mol
Reaction energy: -88.5 ± 0.8 kcal/mol

Reactant: C=C=NC(F)F.CCN1CCO1
Product: CCN1CCC/C(=N/C(F)F)O1
Barrier: 56.9 ± 2.2 kcal/mol
Reaction energy: -65.9 ± 0.8 kcal/mol


Reactant: C=NC/C=C/C(C)C(C)=O
Product: C#N.C=CCC(C)C(C)=O
Barrier: 45.9 ± 0.7 kcal/mol
Reaction energy: +1.9 ± 0.7 kcal/mol

Reactant: C=NC/C=C/C(C)C(C)=O
Product: C=[NH+][CH-]/C=C/C(C)C(C)=O
Barrier: 67.8 ± 0.7 kcal/mol
Reaction energy: +22.4 ± 0.7 kcal/mol

Reactant: C=NC/C=C/C(C)C(C)=O
Product: C#CC(C)C(C)=O.C=NC
Barrier: 70.0 ± 0.7 kcal/mol
Reaction energy: +37.2 ± 0.7 kcal/mol

Reactant: C=NC/C=C/C(C)C(C)=O
Product: C=NC[C@H]1C[C@H](C)C(=C)O1
Barrier: 70.6 ± 2.1 kcal/mol
Reaction energy: -0.3 ± 0.7 kcal/mol


Reactant: CC/N=C1\C=CCCO1
Product: C=CC=C=NCC.C=O
Barrier: 66.0 ± 0.6 kcal/mol
Reaction energy: +44.8 ± 0.6 kcal/mol

Reactant: CC/N=C1\C=CCCO1
Product: CC[N-]C1=CC=CC[OH+]1
Barrier: 70.2 ± 0.6 kcal/mol
Reaction energy: +54.5 ± 0.6 kcal/mol

Reactant: CC/N=C1\C=CCCO1
Product: CCN=C=CCCC=O
Barrier: 75.5 ± 0.6 kcal/mol
Reaction energy: +17.0 ± 0.6 kcal/mol

Reactant: CC/N=C1\C=CCCO1
Product: C=C/C=C\C(=O)NCC
Barrier: 75.8 ± 0.7 kcal/mol
Reaction energy: -10.0 ± 0.6 kcal/mol

Reactant: CC/N=C1\C=CCCO1
Product: CCNC1=CC=CCO1
Barrier: 78.4 ± 0.6 kcal/mol
Reaction energy: +1.9 ± 0.6 kcal/mol


Reactant: C=C1CSSN1.N=C=C1OCS1
Product: N=C1C[C@]2(CSSN2)[C@@]12OCS2
Barrier: 4.7 ± 0.9 kcal/mol
Reaction energy: -47.8 ± 0.8 kcal/mol

Reactant: C=C1CSSN1.N=C=C1OCS1
Product: N#C[C@]1(C[C@H]2CSSN2)OCS1
Barrier: 19.6 ± 0.9 kcal/mol
Reaction energy: -60.9 ± 0.8 kcal/mol


Reactant: C=C(O[SiH3])C(C)(C)CO
Product: CC(C)(CO)C(=O)C[SiH3]
Barrier: 38.9 ± 0.7 kcal/mol
Reaction energy: +8.1 ± 0.6 kcal/mol

Reactant: C=C(O[SiH3])C(C)(C)CO
Product: C=O.CC(C)=C(C)O[SiH3]
Barrier: 39.5 ± 0.6 kcal/mol
Reaction energy: +19.1 ± 0.6 kcal/mol

Reactant: C=C(O[SiH3])C(C)(C)CO
Product: C/C(=[O+]\[SiH2-])C(C)(C)CO
Barrier: 50.4 ± 0.7 kcal/mol
Reaction energy: +40.5 ± 0.7 kcal/mol

Reactant: C=C(O[SiH3])C(C)(C)CO
Product: C=C(O[SiH2]O)C(C)(C)C
Barrier: 75.5 ± 0.6 kcal/mol
Reaction energy: -48.0 ± 0.6 kcal/mol

Reactant: C=C(O[SiH3])C(C)(C)CO
Product: C#CC(C)(C)CO.O[SiH3]
Barrier: 80.4 ± 0.7 kcal/mol
Reaction energy: +29.0 ± 0.6 kcal/mol

Reactant: C=C(O[SiH3])C(C)(C)CO
Product: CC1(C)COCC1O[SiH3]
Barrier: 87.2 ± 0.6 kcal/mol
Reaction energy: -5.0 ± 0.6 kcal/mol

Reactant: C=C(O[SiH3])C(C)(C)CO
Product: C=C(O[SiH3])C(C)C.C=O
Barrier: 91.8 ± 0.6 kcal/mol
Reaction energy: +19.3 ± 0.6 kcal/mol


Reactant: C=C(C=C=NN)P1CC1NC
Product: C=C(C=C=NN)PC/C=N/C
Barrier: 33.0 ± 0.8 kcal/mol
Reaction energy: -4.4 ± 0.8 kcal/mol

Reactant: C=C(C=C=NN)P1CC1NC
Product: C/N=C/C/P=C(/C)C=C=NN
Barrier: 39.6 ± 0.8 kcal/mol
Reaction energy: -6.3 ± 0.8 kcal/mol


Reactant: B1C=N1.C/N=N\CN
Product: C=NN(CN)C1BN1
Barrier: 24.4 ± 0.7 kcal/mol
Reaction energy: -31.6 ± 0.6 kcal/mol

Reactant: B1C=N1.C/N=N\CN
Product: CN(/N=C\N)C1BN1
Barrier: 33.5 ± 0.6 kcal/mol
Reaction energy: -41.3 ± 0.6 kcal/mol


Reactant: C=C/C(O)=C(/N)C#CC
Product: CC1=C=C(N)C(O)=CC1
Barrier: 37.1 ± 0.6 kcal/mol
Reaction energy: +9.7 ± 0.6 kcal/mol